Calculated reaction energies (electronic energies, gas phase; reactants and products apart; closed-shell steps only; machine-learned potential)

# C#CC/C=[O+]/C
  C#CC1C[O+]1C   reaction energy +87 ± 1 kJ/mol
  C[OH+]C12C=C1C2   reaction energy +208 ± 1 kJ/mol


# OP(/C=N/CS)CCl
  OP(/C=[NH+]/C[S-])CCl   reaction energy +103 ± 2 kJ/mol
  C=NC(S)P(O)CCl   reaction energy +2 ± 2 kJ/mol
  OP(Cl)C/C=N/CS   reaction energy -97 ± 2 kJ/mol
  O.SC/N=C/P=C/Cl   reaction energy +151 ± 2 kJ/mol
  OP(CCl)CN1CS1   reaction energy +67 ± 2 kJ/mol
  CCl.OP=C=NCS   reaction energy +138 ± 2 kJ/mol


# CC1(C)ONC[C@H](S)[C@@H]1N
  CC1(C)C(N)C(S)C[NH+]1[O-]   reaction energy +73 ± 3 kJ/mol
  CC(C)(CN)ONCC=S   reaction energy +91 ± 3 kJ/mol


# CC(=C=O)CC1(F)CN1
  [CH2-]/[NH+]=C(/F)CC(C)=C=O   reaction energy +119 ± 3 kJ/mol
  CC(=C=O)CC1=NC1.F   reaction energy +84 ± 3 kJ/mol
  C[C@H]1C[C@@]2(F)CN2C1=O   reaction energy -102 ± 3 kJ/mol
  C[C@H]1C[C@]2(F)CN2C1=O   reaction energy -101 ± 3 kJ/mol
  CC(=C=O)CC1=CN1.F   reaction energy +226 ± 3 kJ/mol


# CC(C(N)=O)N(C)C
  CC(C(=N)O)N(C)C   reaction energy +55 ± 2 kJ/mol
  C/C=C(\N)O.C=NC   reaction energy +169 ± 2 kJ/mol
  CCN(C)C.N=C=O   reaction energy +78 ± 2 kJ/mol


# CC1=CCC1C.NCCC=C=O
  C=C1[C@H](C)C[C@H]1/C(O)=C/CCN   reaction energy -82 ± 4 kJ/mol